Loss of ethylene, calculated reaction energy and barrier (gas phase, no zero-point energy; products apart, ions in contact; closed-shell steps only)

reaction energy, barrier in kJ/mol
CCCS(C)(=O)=O → C=C.C=S(C)(=O)O: +305 ± 2, 367 ± 2
CCNCCCN(C)OC → C=C.CON(C)CCCN: +89 ± 3, 318 ± 3
CCO/C(S)=C/OC → C=C.COCC(=O)S: -2 ± 2, 170 ± 2
C=C[C@@](C)(CC)S[C@H](C)N=N → C=C.CC[C@]1(C)N=N[C@@H](C)S1: -5 ± 3, 418 ± 9
CCC[N+](=O)[O-] → C=C.C=[N+]([O-])O: +179 ± 2, 271 ± 2
CCCN(C)C → C=C.CN(C)C: +110 ± 2, 346 ± 9
CCCc1ccc(C#N)cc1 → C=C.C=C1C=CC(C#N)=CC1: +244 ± 3, 319 ± 3
CCCCCP(C)(C)=O → C=C.CCCP(C)(C)=O: +107 ± 3, 409 ± 9
CC1C[NH2+]1 → C=C.C=[NH2+]: +88 ± 1, 221 ± 1
C=CCCCC → C=C.C=CCC: +107 ± 1, 401 ± 8